Calculated start, saddle point and product (gas phase, electronic energies; ±2 kJ/mol)

CC(Br)C(C)(C)CCl → Br.C=CC(C)(C)CCl (loss of hydrogen bromide)

Reactant (Å):
C -1.52 -1.46 0.55
C -1.04 -0.02 0.62
Br -0.98 0.47 2.53
C 0.29 0.28 -0.09
C 1.44 -0.56 0.45
C 0.09 -0.01 -1.59
C 0.58 1.77 0.10
Cl 2.01 2.35 -0.81
H -1.64 -1.77 -0.49
H -0.82 -2.13 1.04
H -2.48 -1.54 1.04
H -1.80 0.65 0.22
H 1.56 -0.43 1.52
H 1.28 -1.62 0.25
H 2.37 -0.27 -0.04
H 0.98 0.29 -2.14
H -0.08 -1.07 -1.76
H -0.76 0.55 -1.98
H -0.26 2.37 -0.24
H 0.78 2.00 1.14

Transition state (Å), 213 kJ/mol above it:
C -1.36 -1.50 0.72
C -1.05 -0.20 0.32
Br -0.63 0.35 3.13
C 0.24 0.24 -0.27
C 1.40 -0.68 0.05
C -0.09 0.21 -1.78
C 0.53 1.68 0.18
Cl 1.86 2.43 -0.75
H -0.66 -2.30 0.50
H -1.10 -1.10 1.85
H -2.41 -1.76 0.77
H -1.83 0.55 0.39
H 1.53 -0.77 1.13
H 1.25 -1.68 -0.37
H 2.31 -0.28 -0.39
H 0.80 0.54 -2.32
H -0.35 -0.79 -2.10
H -0.91 0.89 -2.03
H -0.34 2.32 0.04
H 0.81 1.69 1.23

Product (Å), at 78 kJ/mol:
C -1.33 -1.45 0.82
C -1.13 -0.32 0.13
Br -0.34 0.37 3.97
C 0.16 0.15 -0.49
C 1.32 -0.80 -0.21
C -0.06 0.28 -2.00
C 0.44 1.52 0.13
Cl 1.88 2.33 -0.55
H -0.53 -2.15 1.01
H -0.78 -0.16 2.72
H -2.31 -1.70 1.19
H -1.98 0.34 -0.03
H 1.50 -0.90 0.86
H 1.11 -1.79 -0.62
H 2.23 -0.43 -0.67
H 0.83 0.66 -2.48
H -0.30 -0.70 -2.42
H -0.89 0.95 -2.21
H -0.40 2.20 -0.05
H 0.61 1.44 1.20

Bond lengths, start to saddle to product (Å; atoms in order): C1-H10 1.09, 1.22, 2.36; C2-Br3 1.97, 2.90, 3.98; Br3-H10 2.99, 2.00, 1.42